[R]C=CC=C with hydrogen fluoride (addition): calculated barriers against R (gas phase, electronic energies; relative to separate molecules; lowest routes found; ±2 kJ/mol)

R = methoxycarbonyl: C=C/C=C/C(=O)OC.F → COC(=O)/C=C/C(C)F

R,barrier / kJ/mol,reaction energy / kJ/mol
mercapto,189,-49
methoxycarbonyl,206,-48
acetyl,207,-47
fluoro,195,-51
methoxy,177,-52